Computed reactions, easiest found (gas phase, electronic energies; reactants and products apart)

**CC(=N)C(C)(C)C.CC(=O)O**
1. CC(=O)OC(C)(N)C(C)(C)C; energy change -10.3 ± 0.8 kcal/mol, activation energy 6.3 ± 0.8 kcal/mol
2. C.CC(=N)C(C)(C)C.O=C=O; energy change -6.8 ± 0.8 kcal/mol, activation energy 49.5 ± 0.8 kcal/mol
**C=C/C=C/OC.CC=N**
1. CO[C@H]1C=CCN[C@H]1C; energy change -27.0 ± 0.6 kcal/mol, activation energy 26.6 ± 0.6 kcal/mol
2. CO[C@H]1C=CCN[C@@H]1C; energy change -27.0 ± 0.6 kcal/mol, activation energy 27.1 ± 0.6 kcal/mol
3. C/C=C\C(OC)C(C)=N; energy change -21.7 ± 0.6 kcal/mol, activation energy 43.3 ± 0.6 kcal/mol
4. C=CCC(/N=C/C)OC; energy change -17.1 ± 0.6 kcal/mol, activation energy 47.3 ± 0.6 kcal/mol
5. C=C=C[C@H](OC)[C@@H](C)N; energy change -2.5 ± 0.6 kcal/mol, activation energy 47.3 ± 0.6 kcal/mol
6. C=CNC(C=C)COC; energy change -6.5 ± 0.6 kcal/mol, activation energy 48.0 ± 0.6 kcal/mol
7. C/C=C\C(CC=N)OC; energy change -16.5 ± 0.6 kcal/mol, activation energy 50.5 ± 2.1 kcal/mol